Loss of formic acid: 6 computed examples (electronic energies, gas phase; products apart; closed-shell steps only)

reaction energy in kcal/mol
- NC/N=C/CC(=O)O → C=C/N=C/N.O=CO: 16.7 ± 0.6
- CC(CO)OC=O → C/C=C/O.O=CO: 14.2 ± 0.3
- CC(CO)OC=O → C=CCO.O=CO: 19.7 ± 0.3
- CC(CO)OC=O → C/C=C\O.O=CO: 14.0 ± 0.3
- CBOC(O)O → CBO.O=CO: -1.8 ± 0.4
- C=C/C=N/CCC(=O)O → C=C/C=N/C=C.O=CO: 27.2 ± 0.6